Computed reactions and their energies (gas phase, no zero-point energy; reactants and products apart; closed-shell steps only; ±0.6 kcal/mol)

Start: O=CCP1SS1

| product | reaction energy (kcal/mol) | kind |
|---|---|---|
| C=COP1SS1 | -0.8 | [1,3] shift of a group |
| C=COSP=S | 22.4 |  |
| O=C/C=P/SS | 16.1 |  |
| C=PSSC=O | 14.6 |  |
| O/C=C\P1SS1 | 4.9 | [1,3] hydrogen shift |
| O/C=C/P1SS1 | 3.2 | [1,3] hydrogen shift |

Start: CC(O)PN.S=C1NOCO1

| product | reaction energy (kcal/mol) | kind |
|---|---|---|
| C[C@H](O[C@@]1(S)NOCO1)PN | -2.5 | addition |
| CC(OC(=S)NOCO)PN | -11.7 |  |

Start: C=CC(=O)[C@H](C)[C@@H](C)F

| product | reaction energy (kcal/mol) | kind |
|---|---|---|
| C=CC(=O)/C(C)=C/C.F | 11.5 | loss of hydrogen fluoride |
| C=CC(=O)C(C)C=C.F | 16.0 | loss of hydrogen fluoride |
| C/C=C(\C)F.CC=C=O | 27.0 |  |
| C=C=C(O)[C@H](C)[C@@H](C)F | 24.8 | [1,3] hydrogen shift |
| C=C/C(O)=C(/C)C(C)F | 8.0 | [1,3] hydrogen shift |
| C/C=C(\C)F.C=CC=O | 26.4 |  |

Start: C=C(C)/C(C)=C(\C)CBr

| product | reaction energy (kcal/mol) | kind |
|---|---|---|
| C=C(CBr)C(C)=C(C)C | 1.4 | [1,5] hydrogen shift |